Loss of hydrogen sulfide, calculated barrier and reaction energy (gas phase, no zero-point energy; products apart; closed-shell steps only)

barrier, reaction energy in kcal/mol
CC1(C)CC(=O)N(S)C(S)C1 → CC1(C)C=CN(S)C(=O)C1.S: 53 ± 1, +18 ± 1
C#COC(S)(S)/N=C(\F)P → C#COC(=S)/N=C(\F)P.S: 40 ± 1, +4 ± 1
C=C/C=C(/N)CS → N=C1C=CCC1.S: 54 ± 1, +1 ± 1
CS[C@@](C)(S)[C@@H](N)O → C=C(SC)C(N)O.S: 53 ± 1, +22 ± 1
CC[C@@H]1[C@@H](S)N1C → CCC1=CN1C.S: 79 ± 1, +58 ± 1
CC(Cl)CSS → CC(Cl)C=S.S: 72 ± 1, +26 ± 1
CC[C@@H]1NC[C@H]1S → CCC1=CCN1.S: 75 ± 2, +23 ± 1
CO[C@@]1(C=O)C[C@H]1S → COC1(C=O)C=C1.S: 88 ± 1, +42 ± 1
N/C=C/C(O)(S)CO → N/C=C/C(=O)CO.S: 34 ± 1, +1 ± 1
CNCC(=C=CS)SC → C#C/C(=C/NC)SC.S: 61 ± 1, +12 ± 1
CC(=O)N(C(=N)S)C(C)S → CC(=O)N(C#N)C(C)S.S: 54 ± 1, +13 ± 1
C/C(=C\CS)[SiH2]O → C=CC(=C)[SiH2]O.S: 54 ± 1, +19 ± 1